Easiest reactions found, calculated (gas phase, no zero-point energy; products apart; closed-shell steps only)

From CC[C@]1(NO)N[C@]1(C=S)CO

| product | barrier (kcal/mol) | reaction energy (kcal/mol) |
|---|---|---|
| CC/C(NO)=[NH+]/C(=C/[S-])CO | 26 ± 1 | -5 ± 1 |
| CC[C@]1(NO)N[C@]12COSC2 | 77 ± 1 | +5 ± 1 |

From C[C@H](N)[C@H](O)[C@@H](O)PN

| product | barrier (kcal/mol) | reaction energy (kcal/mol) |
|---|---|---|
| C[C@H](N)[C@H](O)/C=P/N.O | 60 ± 1 | +9 ± 1 |
| C=C[C@H](O)[C@@H](O)PN.N | 72 ± 1 | +20 ± 1 |
| CC(N)/C=C(/O)PN.O | 76 ± 1 | +13 ± 1 |
| CC(N)/C(O)=C\PN.O | 77 ± 1 | +6 ± 1 |
| C/C(N)=C/C(O)PN.O | 79 ± 1 | +8 ± 1 |
| C[C@H](NPN)[C@H](O)CO | 83 ± 1 | -8 ± 1 |
| C.N=C[C@H](O)[C@@H](O)PN | 87 ± 2 | +20 ± 1 |
| CC=N.NPC(O)CO | 109 ± 1 | +23 ± 1 |

From C=C/N=C/OCC

| product | barrier (kcal/mol) | reaction energy (kcal/mol) |
|---|---|---|
| CCOC1CC=N1 | 41 ± 1 | +16 ± 1 |
| C=CN(C=O)CC | 58 ± 1 | -17 ± 1 |
| CCO.[C-]#[N+]C=C | 80 ± 1 | +30 ± 1 |

From C=C(O)C#CO/C(=C/C)CCl

| product | barrier (kcal/mol) | reaction energy (kcal/mol) |
|---|---|---|
| C=C(O)C=C=O.CC=C=CCl | 45 ± 1 | -4 ± 1 |
| C=CC(=C)OC#CC(=C)O.Cl | 49 ± 1 | +13 ± 1 |
| C#CO/C(=C/C)CCl.C=C=O | 71 ± 1 | +19 ± 1 |
| C#CC#CO/C(=C/C)CCl.O | 82 ± 1 | +26 ± 1 |

From C/C=N\C(C)(C)ON(C)S

| product | barrier (kcal/mol) | reaction energy (kcal/mol) |
|---|---|---|
| C/C=N\C(C)(C)O.CN=S | 40 ± 1 | -5 ± 2 |
| C/C=N\C(C)(C)O.C=NS | 54 ± 1 | -19 ± 1 |
| C=C(C)/N=C\C.CN(O)S | 62 ± 1 | +20 ± 1 |
| CC(C)=NC(C)C.O=NS | 85 ± 1 | +3 ± 1 |

From CC#CC1(F)COC1=O

| product | barrier (kcal/mol) | reaction energy (kcal/mol) |
|---|---|---|
| C=C(F)C#CC.O=C=O | 43 ± 1 | -22 ± 1 |
| CC1=C2C(=O)C2(F)CO1 | 70 ± 1 | +28 ± 1 |
| C=C=C=C1COC1=O.F | 74 ± 1 | +18 ± 1 |

From CNCOC(S)/C(C)=C/S

| product | barrier (kcal/mol) | reaction energy (kcal/mol) |
|---|---|---|
| C/C(C=S)=C\S.CNCO | 41 ± 1 | +10 ± 1 |
| C/C(=C\S)CS.CNC=O | 47 ± 1 | -10 ± 1 |
| CNCO[C@H](S)[C@H](C)C=S | 53 ± 1 | +3 ± 1 |
| CNCO/C=C(/C)C=S.S | 56 ± 1 | +17 ± 1 |

From C=C(OC(O)F)N(C)O

| product | barrier (kcal/mol) | reaction energy (kcal/mol) |
|---|---|---|
| CC(=O)N(C)O.O=CF | 21 ± 1 | -18 ± 1 |
| C=C(OC=O)N(C)O.F | 38 ± 1 | +4 ± 1 |
| C=C(O)N(C)O.O=CF | 45 ± 1 | +6 ± 1 |
| C=NC(=C)OC(O)F.O | 67 ± 1 | -23 ± 1 |

From C=NC(C)(C)/C(=N/[SiH3])C(N)F

| product | barrier (kcal/mol) | reaction energy (kcal/mol) |
|---|---|---|
| C#N.CC(C)=C(N[SiH3])C(N)F | 41 ± 1 | 0 ± 1 |

From CCC(F)(S)/C=C(/N)S[SiH2]C

| product | barrier (kcal/mol) | reaction energy (kcal/mol) |
|---|---|---|
| CCC(=S)/C=C(/N)S[SiH2]C.F | 39 ± 1 | +6 ± 1 |
| C=[SiH2].CCC(F)(S)CC(N)=S | 50 ± 1 | +51 ± 1 |
| C/C=C(S)\C=C(\N)S[SiH2]C.F | 58 ± 1 | +10 ± 1 |
| CCC(F)(S)C=C=N.C[SiH2]S | 58 ± 1 | +29 ± 1 |
| CCC(F)(S)/C=C(/[NH-])[SH+][SiH2]C | 63 ± 1 | +58 ± 1 |
| CC[C@]1(F)S[C@@H]1[C@@H](N)S[SiH2]C | 67 ± 1 | 0 ± 1 |
| CC.C[SiH2]S/C(N)=C\C(F)=S | 81 ± 1 | +12 ± 1 |

From C[C@]1(Br)N[C@@]1(O)CF

| product | barrier (kcal/mol) | reaction energy (kcal/mol) |
|---|---|---|
| CC(=N)C(O)(Br)CF | 30 ± 1 | -20 ± 1 |
| Br.CC1=NC1(O)CF | 42 ± 1 | +21 ± 1 |
| CC(N)(Br)C(=O)CF | 44 ± 1 | -22 ± 1 |
| CC(Br)NC(=O)CF | 51 ± 2 | -35 ± 1 |
| CC1(Br)N=C1CF.O | 62 ± 1 | +23 ± 1 |

From CC/C(O)=C/C(O)S

| product | barrier (kcal/mol) | reaction energy (kcal/mol) |
|---|---|---|
| CCC(=O)/C=C/O.S | 26 ± 1 | +8 ± 1 |
| CCC(=O)/C=C\O.S | 30 ± 1 | 0 ± 1 |
| CC/C(O)=C/C=O.S | 33 ± 1 | +1 ± 1 |
| CCC(=O)/C=C\S.O | 34 ± 1 | +1 ± 1 |
| CCC(=O)CC=S.O | 39 ± 1 | +6 ± 1 |
| CC/C(O)=C/C=S.O | 43 ± 1 | +9 ± 1 |